Computed reactant, transition state and product (gas phase, electronic energies; from a machine-learned potential, ±6 kJ/mol)

CC(=O)[BH-]1O[NH+]1Cl → CC(=O)OBNCl

Reactant (Å):
C 0.35 1.37 -1.46
C -0.15 0.70 -0.21
O -0.97 1.26 0.51
B 0.35 -0.77 0.23
O 0.85 -0.82 1.63
N -0.49 -1.21 1.45
Cl -0.85 -2.82 1.91
H 1.42 1.54 -1.37
H 0.21 0.70 -2.32
H -0.17 2.31 -1.63
H 0.69 -1.62 -0.53
H -1.12 -0.54 1.90

Transition state (Å), 145 kJ/mol above it:
C 0.47 1.43 -1.31
C -0.31 0.61 -0.33
O -1.38 0.95 0.13
B 0.27 -0.86 0.21
O 1.29 -0.77 1.12
N -0.73 -1.17 1.41
Cl -0.96 -2.72 2.00
H 1.45 1.64 -0.86
H 0.65 0.82 -2.20
H -0.05 2.35 -1.56
H 0.20 -1.70 -0.66
H -0.77 -0.49 2.16

Product (Å), at -346 kJ/mol:
C 0.84 1.86 -0.98
C -0.27 0.92 -0.65
O -1.40 1.01 -1.04
B -0.63 -1.18 0.46
O 0.16 -0.07 0.19
N -0.14 -2.00 1.48
Cl -0.88 -3.44 1.94
H 1.26 2.27 -0.06
H 1.64 1.32 -1.49
H 0.47 2.66 -1.61
H -1.61 -1.45 -0.14
H 0.69 -1.82 2.01

Bond lengths, start to saddle to product (Å; atoms in order): C2–B4 1.61, 1.67, 2.40; O5–N6 1.41, 2.09, 2.34; C2–O5 2.59, 2.56, 1.37